Computed reactions and their energies (electronic energies, gas phase; products apart; ±0.6 kcal/mol)

Reactant: CCN(OC)C(C)F
Product: C=CN(CC)OC.F
Reaction energy: 18.2 kcal/mol

Reactant: CCN(OC)C(C)F
Product: C/C=N/C(C)F.CO
Reaction energy: -19.9 kcal/mol

Reactant: CCN(OC)C(C)F
Product: C/C=N\C(C)F.CO
Reaction energy: -14.7 kcal/mol

Reactant: CCN(OC)C(C)F
Product: CCNC(C)(F)OC
Reaction energy: -38.6 kcal/mol